Isomers, calculated energies in kJ/mol (gas phase, electronic energies; best shapes found; ±3 kJ/mol)

| isomer | energy |
|---|---|
| CNC(=O)[C@@H](C)O[C@H](C)F | 0 |
| CN[C@]1(F)O[C@@H](C)O[C@@H]1C | 47 |
| C/N=C(\F)[C@@H](C)O[C@H](C)O | 86 |
| C=CO[C@H](C)[C@](O)(F)NC | 114 |

| isomer | energy |
|---|---|
| C=CC(C)(F)CC(=O)CS | 0 |
| C=CC(C)(F)OC(=C)CS | 62 |
| C/C(F)=C/COC1(C)CS1 | 67 |
| C=C(CS)OC/C=C(/C)F | 74 |